Ring closure (ring of 5): 7 computed examples (gas phase, no zero-point energy; closed-shell steps only; machine-learned potential)

barrier, reaction energy in kJ/mol
CNCC1CN=CC(=S)O1>>C[NH+]1CC2CN=CC1([S-])O2  56 ± 3  54 ± 3
C=C/C(=N\P)[Si](C)(N)CN>>C[Si](N)(CN)C1=CC[PH2]=N1  95 ± 3  0 ± 3
BNN(C)C(=C)C(=C)S>>C=C(S)C1=[N+](C)N[BH2-]C1  96 ± 3  34 ± 3
C#CS/C(=C/C=O)N=O>>O=CC1C=C=[S+]/C1=N/[O-]  172 ± 9  64 ± 9
C=C(C(C)=O)[C@H](C)[C@@]1(N)CS1>>C/C([O-])=C1\C[NH2+][C@@]2(CS2)[C@H]1C  187 ± 4  174 ± 3
C=C=NC(=C)C(C)CC>>CCC(C)[C-]1CCC#[N+]1  232 ± 3  153 ± 9
C=C=NC#CC(=O)CN>>NCC(=O)C1=[C-][N+]#CC1  296 ± 9  149 ± 3